Loss of hydrogen: 12 computed examples (gas phase, electronic energies; closed-shell steps only; from a machine-learned potential, ±2 kJ/mol)

(barrier; kJ/mol)
- C[C@@H](O)[C@H](C)S[SiH3] → C[C@H]1O[SiH2]S[C@H]1C.[H][H]: 152
- C=C[BH-]1[SH+]C1P → C=CB1SC1P.[H][H]: 115
- COC(F)O[SiH](C)C → C[Si]1(C)COC(F)O1.[H][H]: 312
- CC(=C(N)N)N1CC1 → C=C(C(=N)N)N1CC1.[H][H]: 260
- C/C(O)=C(\C)PO → CC(=O)/C(C)=P\O.[H][H]: 160
- CC/C(O)=N/C(C)F → CCC(=O)/N=C(\C)F.[H][H]: 236
- CS[SiH3] → C1[SiH2]S1.[H][H]: 344
- CC(C)(C)C([SiH3])S → CC(C)(C)C1[SiH2]S1.[H][H]: 244
- [BH3-]/[NH+]=C(/C)C#C → BN=C(C)C#C.[H][H]: 185
- N[C@@]12C[C@@]1(P)C2 → N=C1CC(=P)C1.[H][H]: 158
- N[C@@H]1C[C@H](Br)C1 → N=C1CC(Br)C1.[H][H]: 443
- CC(C)(C)C([SiH3])S → CC(C)(C)C([SiH3])=S.[H][H]: 336